Calculated reactions (gas phase, electronic energies; products apart; closed-shell steps only)

CO/[C:1](C)=C(\CN)[OH:2]>>CO[CH:1](C)C(CN)=[O:2]
broken O2–H3; formed C1–H3
barrier 292 ± 2 kJ/mol   ΔE -33 ± 2 kJ/mol

C/C(=C(\O)C[NH2:3])[O:2][CH3:1]>>C/C(=C(\O)C[NH:3][CH3:1])[OH:2]
broken C1–O2, N3–H4; formed C1–N3, O2–H4
barrier 325 ± 2 kJ/mol   ΔE -23 ± 2 kJ/mol

C[O:1]/[C:2](=C(/O)CN)[CH3:3]>>C[OH:1].NCC(O)=[C:2]=[CH2:3]
broken O1–C2, C3–H4; formed O1–H4
barrier 346 ± 2 kJ/mol   ΔE 139 ± 2 kJ/mol

CO/C(C)=[C:1](/[OH:2])[CH2:3]N>>COC(C)=[C:1]=[CH:3]N.[OH2:2]
broken C1–O2, C3–H4; formed O2–H4
barrier 372 ± 2 kJ/mol   ΔE 95 ± 2 kJ/mol

CO/C(C)=[C:1](/[OH:2])[CH2:3]N>>COC(C)=[C:1]=[O:2].N[CH3:3]
broken C1–C3, O2–H4; formed C3–H4
barrier 411 ± 2 kJ/mol   ΔE 129 ± 2 kJ/mol

C[O:1]/[C:2](C)=[C:3](\CN)[OH:4]>>C[O:1]/[C:3](CN)=[C:2](\C)[OH:4]
broken O1–C2, C3–O4; formed O1–C3, C2–O4
barrier 478 ± 2 kJ/mol   ΔE -4 ± 2 kJ/mol

CP([SiH2:1][Cl:2])[CH3:3]>>CP1[SiH2:1][CH2:3]1.[ClH:2]
broken Si1–Cl2, C3–H4; formed Si1–C3, Cl2–H4
barrier 300 ± 2 kJ/mol   ΔE 227 ± 2 kJ/mol

C[P:3]([SiH2:1][Cl:2])[CH3:4]>>C[P:3]([SiH2:1][CH3:4])[Cl:2]
broken Si1–Cl2, P3–C4; formed Si1–C4, Cl2–P3
barrier 301 ± 2 kJ/mol   ΔE 56 ± 1 kJ/mol

CP([SiH2:1]Cl)[CH3:2]>>CP1[SiH:1](Cl)[CH2:2]1.[H:3][H:4]
broken Si1–H3, C2–H4; formed Si1–C2, H3–H4
barrier 352 ± 2 kJ/mol   ΔE 154 ± 2 kJ/mol

C=C1CNC/C1=C/[O:1][CH2:2][NH:3]C>>C=C1CNC/C1=C/[OH:1].C[N:3]=[CH2:2]
broken O1–C2, N3–H4; formed O1–H4
barrier 176 ± 3 kJ/mol   ΔE 57 ± 3 kJ/mol

CNCO/C=[C:4]1\C(=[CH2:1])C[NH:2][CH2:3]1>>CNCOC=[C:4]=C(C[N:2]=[CH2:3])[CH3:1]
broken N2–H5, C3–C4; formed C1–H5
barrier 402 ± 3 kJ/mol   ΔE 104 ± 3 kJ/mol

CC(C)/C(F)=[C:1](/[SH:2])[Br:3]>>CC(C)C(F)=[C:1]=[S:2].[BrH:3]
broken C1–Br3, S2–H4; formed Br3–H4
barrier 227 ± 2 kJ/mol   ΔE 106 ± 2 kJ/mol

CC(C)/[C:1]([F:2])=[C:3](/[SH:4])[Br:5]>>CC(C)[C:1](=[C:3]=[S:4])[Br:5].[FH:2]
broken C1–F2, C3–Br5, S4–H6; formed C1–Br5, F2–H6
barrier 229 ± 2 kJ/mol   ΔE 53 ± 2 kJ/mol